O=C(O)CC(F)(F)F with 10 partners: lowest computed barriers found (electronic energies, gas phase; reactants and products apart; machine-learned potential, ±0.03 eV)

| partner | products | barrier (eV) | reaction energy (eV) |
|---|---|---|---|
| hydroxyborane | O=C(CC(F)(F)F)OBO.[H][H] | 0.27 | -1.04 |
| formonitrile oxide | O=C(CC(F)(F)F)O/C=N\O | 0.43 | -0.97 |
| methylborane | CBO.O=CCC(F)(F)F | 0.54 | -1.29 |
| formic acid | O=COC(O)(O)CC(F)(F)F | 0.69 | 0.17 |
| hydrogen bromide | OC(O)(Br)CC(F)(F)F | 0.99 | 0.22 |
| hydrogen cyanide | N=COC(=O)CC(F)(F)F | 1.00 | -0.07 |
| methylamine | CNC(O)(O)CC(F)(F)F | 1.38 | -0.09 |
| dimethylamine | CN(C)C(O)(O)CC(F)(F)F | 1.45 | -0.06 |
| hydrogen fluoride | OC(O)(F)CC(F)(F)F | 1.56 | 0.04 |
| 1,3-butadiene | OC1(CC(F)(F)F)CC=CCO1 | 1.66 | -0.44 |